Easiest reactions found, calculated (gas phase, electronic energies; reactants and products apart; closed-shell steps only; from a machine-learned potential)

# CCCN(O)NCO
  C=O.CCCN(N)O   activation energy 2.18 ± 0.02 eV   reaction energy 0.98 ± 0.02 eV
  C=O.CC/C=N/N.O   activation energy 3.30 ± 0.02 eV   reaction energy -0.17 ± 0.02 eV

# CCC(CO)c1ccc(N)cc1
  C=O.CC/C=C1\C=CC(N)=CC1   activation energy 2.73 ± 0.04 eV   reaction energy 2.21 ± 0.04 eV
  C=C(CC)c1ccc(N)cc1.O   activation energy 3.19 ± 0.04 eV   reaction energy 0.40 ± 0.04 eV
  CC[C@H]1CO[C@H]2C=C(N)C=C[C@H]12   activation energy 3.56 ± 0.04 eV   reaction energy 1.31 ± 0.04 eV
  CC[C@H]1CO[C@]12C=CC(N)=CC2   activation energy 3.70 ± 0.04 eV   reaction energy 1.79 ± 0.04 eV

# CC1(C)CNCO1
  C=NCC(C)(C)O   activation energy 2.66 ± 0.02 eV   reaction energy 0.27 ± 0.02 eV
  C=O.CC1(C)CN1   activation energy 3.41 ± 0.02 eV   reaction energy 1.67 ± 0.02 eV
  CC(C)=CNCO   activation energy 3.52 ± 0.02 eV   reaction energy 0.32 ± 0.02 eV
  C.C=NCC(C)=O   activation energy 3.75 ± 0.02 eV   reaction energy 0.78 ± 0.02 eV
  CC1(C)CN=CO1.[H][H]   activation energy 3.79 ± 0.02 eV   reaction energy 0.78 ± 0.02 eV
  CC(C)CNC=O   activation energy 3.84 ± 0.09 eV   reaction energy -0.67 ± 0.02 eV
  C=NC.CC(C)=O   activation energy 4.59 ± 0.02 eV   reaction energy 0.86 ± 0.02 eV

# OCC(CO)C1CC1
  C/C=C/C(CO)CO   activation energy 3.13 ± 0.09 eV   reaction energy -0.29 ± 0.01 eV
  C=C(CO)C1CC1.O   activation energy 3.15 ± 0.01 eV   reaction energy 0.54 ± 0.01 eV
  CCC=C(CO)CO   activation energy 3.55 ± 0.09 eV   reaction energy -0.28 ± 0.01 eV
  CC[C@H]1OC[C@@H]1CO   activation energy 3.58 ± 0.01 eV   reaction energy 0.08 ± 0.01 eV
  O.O=CCCC1CC1   activation energy 3.65 ± 0.01 eV   reaction energy 0.05 ± 0.01 eV
  C=O.OCCC1CC1   activation energy 4.05 ± 0.01 eV   reaction energy 0.90 ± 0.01 eV
  CC1CC1(CO)CO   activation energy 4.46 ± 0.09 eV   reaction energy -0.08 ± 0.01 eV
  OCCC(O)C1CC1   activation energy 4.48 ± 0.02 eV   reaction energy -0.04 ± 0.01 eV

# CS/C(N)=C/O.CSC1=COO1
  CS[C@H]1OO[C@@H]1[C@@](N)(C=O)SC   activation energy 1.07 ± 0.04 eV   reaction energy -1.45 ± 0.04 eV

# OCC(COC(F)(F)F)Oc1ccccc1
  O=C1C=CC=CC1.OC/C=C/OC(F)(F)F   activation energy 2.60 ± 0.05 eV   reaction energy 1.56 ± 0.05 eV
  OCC(COC(F)(F)F)OC1=CC=C=CC1   activation energy 4.92 ± 0.05 eV   reaction energy 3.30 ± 0.05 eV